Loss of carbon monoxide: 12 computed examples (gas phase, electronic energies; reactants and products apart; closed-shell steps only)

(barrier, reaction energy; kJ/mol)
COc1cc(C(N)=O)on1 | COc1cc(N)on1.[C-]#[O+] | 417 ± 3 | +74 ± 3
CN(C)c1cc(CC(=O)O)no1 | CN(C)c1cc(CO)no1.[C-]#[O+] | 453 ± 4 | +113 ± 4
C=CC(C)=C=O.[CH2-][S+](C)C | C=CC(=C)C.CSC.[C-]#[O+] | 202 ± 9 | -224 ± 3
O=Cc1cc(S)no1 | Sc1ccon1.[C-]#[O+] | 365 ± 2 | +2 ± 2
CC1(C)NCCCC1=O | CCCN=C(C)C.[C-]#[O+] | 365 ± 3 | +70 ± 3
C#Cc1cc(OC(C)=O)no1 | C#Cc1cc(OC)no1.[C-]#[O+] | 414 ± 3 | +83 ± 3
O=Cc1cc(CF)no1 | FCc1ccon1.[C-]#[O+] | 361 ± 3 | +1 ± 3
O=C(O)c1cc(CCl)on1 | Oc1cc(CCl)on1.[C-]#[O+] | 404 ± 3 | +78 ± 3
COC(=O)c1cc(C(N)=O)no1 | COc1cc(C(N)=O)no1.[C-]#[O+] | 391 ± 4 | +78 ± 4
COC(=O)c1cc(C(=O)O)on1 | COC(=O)c1cc(O)on1.[C-]#[O+] | 386 ± 4 | +77 ± 4
N#Cc1cc(C=O)no1 | N#CC(=O)C=C=N.[C-]#[O+] | 303 ± 3 | -14 ± 3
CC[SiH](CC)C(C)OC=O | CC[SiH](CC)C(C)O.[C-]#[O+] | 301 ± 3 | +61 ± 3